Calculated reaction energies (electronic energies, gas phase; products apart, ions in contact; closed-shell steps only; from a machine-learned potential, ±0.6 kcal/mol)

reactant: C[CH2:1][CH:2]1CCCC[S:3]1
product: C/[CH:1]=[CH:2]/CCCC[SH:3]
bonds: broken C1–H4, C2–S3; formed S3–H4
reaction energy: 21 kcal/mol

reactant: CC[CH:1]1[CH2:2]CCC[S:3]1
product: CC/[CH:1]=[CH:2]/CCC[SH:3]
bonds: broken C1–S3, C2–H4; formed S3–H4
reaction energy: 21 kcal/mol

reactant: CCC1CC[CH2:1][CH2:2][S:3]1
product: CCC(CC[CH:1]=[CH2:2])[SH:3]
bonds: broken C1–H4, C2–S3; formed S3–H4
reaction energy: 22 kcal/mol

reactant: CC[CH:1]1CCC[CH2:2][S:3]1
product: CC[CH2:1]CCC[CH:2]=[S:3]
bonds: broken C1–S3, C2–H4; formed C1–H4
reaction energy: 21 kcal/mol

* * *

reactant: N#[C:1][CH:2]([O-])F
product: N#[C-:1].O=[CH:2]F
bonds: broken C1–C2
reaction energy: 1 kcal/mol

reactant: N#C[CH:1]([O-])[F:2]
product: N#C[CH:1]=O.[F-:2]
bonds: broken C1–F2
reaction energy: 11 kcal/mol

* * *

reactant: [BH2-]1[OH+][C@@]12CC[C@@H]([NH2:1])[C:2]2=[O:3]
product: [BH2-]1[OH+][C@@]12CC[C@H]1[NH:1][C@:2]12[OH:3]
bonds: broken N1–H4; formed N1–C2, O3–H4
reaction energy: 20 kcal/mol

reactant: O=C1[C@@]2([BH2-][OH+]2)C[CH2:1][C@H:2]1[NH2:3]
product: O=C1C2([BH2-][OH+]2)C[CH:1]=[CH:2]1.[NH3:3]
bonds: broken C1–H4, C2–N3; formed N3–H4
reaction energy: 11 kcal/mol

* * *

reactant: C(/[OH:1])=[CH:2]\CP1CCOCS1
product: C(=[O:1])[CH2:2]CP1CCOCS1
bonds: broken O1–H3; formed C2–H3
reaction energy: -7 kcal/mol

reactant: O/C=C/CP1SC[O:3][CH2:2][CH2:1]1
product: O/C=C/CP(SC[OH:3])[CH:1]=[CH2:2]
bonds: broken C1–H4, C2–O3; formed O3–H4
reaction energy: 11 kcal/mol

reactant: O/[CH:1]=[CH:2]/CP1SCOC[CH2:3]1
product: O[C@@H:1]1[CH2:2]CP2SCOC[C@H:3]21
bonds: broken C3–H4; formed C1–C3, C2–H4
reaction energy: -15 kcal/mol

reactant: O/[CH:1]=[CH:2]/CP1SCOC[CH2:3]1
product: O[CH2:1][C@H:2]1CP2SCOC[C@H:3]21
bonds: broken C3–H4; formed C1–H4, C2–C3
reaction energy: 2 kcal/mol